Easiest reactions found, calculated (gas phase, no zero-point energy; products apart)

# C1=C2NC(OCO2)ON1
→ N=CC(=N)OCOC=O: barrier 0.14 ± 0.03 eV   ΔE -3.05 ± 0.03 eV
# C=C(C)C1=NNC1F
→ C=C(C)/C(=C\F)N=N: barrier 1.29 ± 0.02 eV   ΔE 0.15 ± 0.02 eV  (ring opening)
→ C=C(C)/C(=C/F)N=N: barrier 1.84 ± 0.02 eV   ΔE 0.20 ± 0.02 eV  (ring opening)
→ C=C(C)C#N.N=CF: barrier 1.85 ± 0.09 eV   ΔE -1.15 ± 0.02 eV  (retro-[2+2] cycloaddition)
→ C=C(C)C1N=[NH+][C-]1F: barrier 2.72 ± 0.02 eV   ΔE 1.65 ± 0.02 eV  ([1,2] hydrogen shift)
→ C=C(C)[C-]1[NH+]=NC1F: barrier 3.09 ± 0.02 eV   ΔE 1.23 ± 0.03 eV  ([1,2] hydrogen shift)
→ CC(C)=C1N=NC1F: barrier 3.66 ± 0.03 eV   ΔE 0.15 ± 0.03 eV  ([1,5] hydrogen shift)